Lowest calculated barriers found (gas phase, electronic energies; relative to separate molecules; machine-learned potential)

From CC/N=C(\N)F.F[C@@H]1O[C@H]1Cl
1. CC/N=C(/F)N[C@@H](Cl)[C@@H](O)F; barrier 179 ± 3 kJ/mol, reaction energy -147 ± 3 kJ/mol
2. CCN[C@](N)(F)[C@@]1(Cl)O[C@H]1F; barrier 188 ± 3 kJ/mol, reaction energy -57 ± 3 kJ/mol
3. CCNC(N)(F)O/C(Cl)=C/F; barrier 216 ± 9 kJ/mol, reaction energy -79 ± 3 kJ/mol